Easiest reactions found, calculated (gas phase, electronic energies; ±3 kJ/mol)

CNC1=CC(C)N=C=C1C#N

| product | reaction energy (kJ/mol) | barrier (kJ/mol) |
|---|---|---|
| C/C=C\C(NC)=C(C#N)C#N | -192 | 36 |
| CNC1=C(C#N)[C]N=C(C)C1 | +11 | 182 |